[R]CC(=O)OCBr ([1,3] hydrogen shift): computed barriers for 6 substituents R (electronic energies, gas phase; closed-shell steps only; lowest routes found; ±0.6 kcal/mol)

R = hydroxymethyl: O=C(CCO)OCBr → OC/C=C(/O)OCBr

| R | barrier (kcal/mol) | reaction energy (kcal/mol) |
|---|---|---|
| ethynyl | 69 | 20 |
| mercapto | 72 | 25 |
| cyclobutyl | 75 | 24 |
| H | 76 | 27 |
| methylperoxy | 77 | 23 |
| hydroxymethyl | 78 | 27 |